Isomers by computed energy, kcal/mol (gas phase, no zero-point energy; best shapes found; from a machine-learned potential, ±0.6 kcal/mol)

| isomer | energy |
|---|---|
| CCSC(=O)/N=C\Cl | 0 |
| CCOC(Cl)N=C=S | 9 |
| CCOC(=S)/N=C\Cl | 13 |
| CCOC1=NC(Cl)S1 | 19 |

| isomer | energy |
|---|---|
| CC(=O)OS | 0 |
| CC1(O)OS1 | 20 |
| C=C(O)OS | 27 |

| isomer | energy |
|---|---|
| OCN1SCCS1 | 0 |
| CC1SCN(O)S1 | 20 |
| ON1CSCCS1 | 21 |
| O=NCSCCS | 39 |

| isomer | energy |
|---|---|
| CN1CC(C(=[OH+])P(C)[BH2-]Br)C1 | 0 |
| BP(C)[C@@]1(O)CN(C)C[C@@H]1Br | 5 |
| BP(C)C(=O)C(Br)CN(C)C | 7 |
| BP(C)C(=O)CN(C)CCBr | 8 |